Computed reactions, easiest found (electronic energies, gas phase; reactants and products apart; closed-shell steps only)

Start: C=C=C(N)C#N.O=C1SC2ON12

| product | barrier (eV) | reaction energy (eV) | kind |
|---|---|---|---|
| C=C=C(C#N)NC(=O)N1OC1S | 0.69 ± 0.04 | -1.09 ± 0.04 |  |

Start: C[C@@]1(F)ONC[C@H](N)S1

| product | barrier (eV) | reaction energy (eV) | kind |
|---|---|---|---|
| CC(F)(S)ONCC=N | 2.15 ± 0.03 | 0.66 ± 0.03 |  |
| C[C@](O)(F)S[C@@H](N)C=N | 2.77 ± 0.09 | -1.28 ± 0.03 |  |
| CC(=O)F.N[C@@H]1S[C@H]1N | 2.90 ± 0.03 | -1.13 ± 0.03 |  |
| C=C(F)SC(N)CNO | 3.32 ± 0.03 | 1.03 ± 0.03 |  |
| C=C1ONCC(N)S1.F | 3.34 ± 0.03 | 0.95 ± 0.03 | loss of hydrogen fluoride |

Start: CN=C=C(CNC)C(=O)OC

| product | barrier (eV) | reaction energy (eV) | kind |
|---|---|---|---|
| C=NC.CN=C=C=C(O)OC | 2.45 ± 0.03 | 2.43 ± 0.03 |  |
| C=O.CN=C=C(C=O)CNC | 3.81 ± 0.03 | 1.49 ± 0.03 | loss of formaldehyde |

Start: C=C=C(SC)SCCF

| product | barrier (eV) | reaction energy (eV) | kind |
|---|---|---|---|
| CC#CSC.FCC=S | 1.88 ± 0.03 | 1.03 ± 0.03 |  |
| C=CC(=S)SC.C=CF | 1.89 ± 0.03 | -0.04 ± 0.03 |  |
| C=C[C-](SCCF)[S+]=C | 1.92 ± 0.03 | 0.66 ± 0.03 | [1,4] hydrogen shift |
| C=S.CC#CSCCF | 1.99 ± 0.03 | 1.13 ± 0.03 |  |
| C=C(CCF)C(=S)SC | 2.90 ± 0.03 | -1.16 ± 0.03 | [1,3] shift of a group |
| C=C(C)C(=S)SCCF | 2.95 ± 0.03 | -1.16 ± 0.03 | [1,3] shift of a group |